Calculated reactions and barriers (electronic energies, gas phase; products apart; closed-shell steps only; machine-learned potential, ±2 kJ/mol)

CC(C)C([CH2:1]O)[NH2:2]>>CC(C)C([CH-:1]O)[NH3+:2]
broken C1-H3; formed N2-H3
Ea = 311 kJ/mol   reaction energy 293 kJ/mol

C[CH:2](C)C(CO)[NH2:1]>>C[C-:2](C)C(CO)[NH3+:1]
broken C2-H3; formed N1-H3
Ea = 312 kJ/mol   reaction energy 306 kJ/mol

CC(C)[CH:1](N)[CH2:2][OH:3]>>CC(C)[C:1](N)=[CH2:2].[OH2:3]
broken C1-H4, C2-O3; formed O3-H4
Ea = 321 kJ/mol   reaction energy 29 kJ/mol

C[CH:3](C)[CH:1](CO)[NH2:2]>>C[C:3](C)=[CH:1]CO.[NH3:2]
broken C1-N2, C3-H4; formed N2-H4
Ea = 343 kJ/mol   reaction energy 64 kJ/mol

C[CH:3](C)[CH:1](CO)[NH2:2]>>C[CH2:3]C.OC[CH:1]=[NH:2]
broken C1-C3, N2-H4; formed C3-H4
Ea = 421 kJ/mol   reaction energy 76 kJ/mol

CC(C)[CH:1](N)[CH2:2][OH:3]>>CC(C)[CH2:1]N.[CH2:2]=[O:3]
broken C1-C2, O3-H4; formed C1-H4
Ea = 425 kJ/mol   reaction energy 90 kJ/mol